Computed reactant, transition state and product (electronic energies, gas phase; ±0.6 kcal/mol)

C=C(OCCO)N(C)N → CN(N)C1(C)OCCO1

Start (Å)
C -1.47 0.95 -0.36
C -0.44 0.56 0.41
O -0.42 -0.59 1.16
C -0.99 -1.75 0.57
C -0.01 -2.42 -0.37
O 0.49 -1.56 -1.37
N 0.71 1.29 0.64
C 0.82 2.57 -0.02
N 1.94 0.57 0.59
H -2.41 0.41 -0.35
H -1.41 1.84 -0.95
H -1.92 -1.51 0.06
H -1.22 -2.42 1.40
H -0.50 -3.30 -0.81
H 0.86 -2.77 0.20
H -0.20 -0.95 -1.62
H -0.04 3.18 0.23
H 1.72 3.05 0.35
H 0.89 2.48 -1.11
H 1.87 -0.13 -0.15
H 2.02 0.07 1.46

Saddle point (Å), 32 kcal/mol above the start
C -1.34 0.71 -0.57
C -0.31 0.44 0.39
O -0.33 -0.64 1.15
C -0.98 -1.81 0.58
C -0.16 -2.26 -0.63
O 0.15 -1.20 -1.45
N 0.78 1.18 0.55
C 0.99 2.41 -0.18
N 1.97 0.57 1.01
H -2.34 0.45 -0.23
H -1.29 1.69 -1.03
H -2.01 -1.56 0.33
H -0.98 -2.54 1.39
H -0.76 -3.05 -1.12
H 0.74 -2.76 -0.25
H -0.87 -0.18 -1.29
H 0.09 3.02 -0.16
H 1.80 2.94 0.31
H 1.27 2.20 -1.22
H 2.10 -0.26 0.44
H 1.80 0.25 1.96

Product (Å), -18 kcal/mol from the start
C -1.50 0.95 -0.48
C -0.29 0.22 0.08
O -0.61 -0.41 1.30
C -1.02 -1.73 1.00
C -0.12 -2.09 -0.17
O 0.05 -0.84 -0.83
N 0.81 1.10 0.34
C 1.20 1.92 -0.80
N 1.97 0.40 0.79
H -2.35 0.29 -0.43
H -1.70 1.84 0.11
H -2.07 -1.75 0.71
H -0.87 -2.34 1.88
H -0.56 -2.80 -0.86
H 0.85 -2.47 0.18
H -1.34 1.23 -1.52
H 0.38 2.56 -1.10
H 2.03 2.54 -0.48
H 1.52 1.32 -1.66
H 2.14 -0.39 0.18
H 1.75 0.04 1.71

Changing bonds at start, saddle and product (Å; atoms numbered as listed): O6–H16 0.96, 1.45, 2.59; C1–H16 2.61, 1.24, 1.09; C2–O6 2.92, 2.51, 1.44